Calculated barriers for different R in [R]CC=C=O with hydrogen chloride (addition) (electronic energies, gas phase; relative to separate molecules; lowest routes found; machine-learned potential, ±1.9 kJ/mol)

R = chloromethyl: Cl.O=C=CCCCl → O/C(Cl)=C/CCCl

barrier, kJ/mol
Cl.O=C=CCCl → O/C(Cl)=C/CCl: 162
CCC=C=O.Cl → CC/C=C(/O)Cl: 150
COCCC=C=O.Cl → COCC/C=C(/O)Cl: 153
Cl.O=C=CCC(F)F → O/C(Cl)=C/CC(F)F: 157
Cl.O=C=CCCCl → O/C(Cl)=C/CCCl: 149
CC=C=O.Cl → C/C=C(/O)Cl: 152